Calculated start, saddle point and product (gas phase, electronic energies; ±0.7 kcal/mol)

C=CC(N)(N=C)ON → C=N/C(N)=C/C.N=O

Reactant (Å):
C 1.20 -0.70 -1.73
C 0.30 0.13 -1.20
C 0.01 0.25 0.28
N 1.03 -0.36 1.09
N -0.09 1.67 0.58
C -1.22 2.16 0.92
O -1.24 -0.37 0.59
N -1.24 -1.78 0.36
H 1.81 -1.34 -1.10
H 1.34 -0.75 -2.80
H -0.31 0.76 -1.82
H 0.84 -0.13 2.05
H 1.93 0.04 0.85
H -2.13 1.58 1.00
H -1.25 3.22 1.14
H -0.37 -2.11 0.77
H -1.13 -1.90 -0.64

Transition state (Å), 38.5 kcal/mol above it:
C 0.64 -0.90 -1.50
C 0.28 0.35 -0.96
C 0.40 0.60 0.39
N 1.17 -0.20 1.21
N -0.03 1.79 1.00
C -1.22 2.18 0.76
O -1.45 -0.64 0.43
N -1.11 -1.81 0.10
H 1.52 -1.41 -1.11
H 0.51 -1.04 -2.56
H -0.31 1.05 -1.54
H 1.39 0.23 2.09
H 1.94 -0.67 0.77
H -1.92 1.60 0.16
H -1.55 3.12 1.19
H -0.44 -2.17 0.82
H -0.34 -1.67 -0.93

Product (Å), at 18.2 kcal/mol:
C 0.84 -0.90 -1.70
C 0.37 0.35 -1.01
C 0.50 0.54 0.31
N 1.02 -0.41 1.19
N 0.13 1.73 0.97
C -1.03 2.19 0.75
O -2.52 -0.89 0.87
N -1.81 -1.87 0.87
H 1.86 -1.16 -1.41
H 0.83 -0.78 -2.78
H -0.06 1.15 -1.60
H 1.40 0.03 2.01
H 1.70 -1.03 0.76
H -1.76 1.68 0.11
H -1.32 3.13 1.21
H -0.87 -1.60 1.24
H 0.20 -1.76 -1.46

Bond lengths, start to saddle to product (Å; atoms in order): C3-O7 1.43, 2.23, 3.38; N8-H17 1.02, 1.29, 3.09; C1-H17 2.84, 1.37, 1.09


C=C=C1CO[SiH2]C(F)N1 → C=C=C1CO[SiH2]C=N1.F (loss of hydrogen fluoride)

Reactant (Å):
C -0.19 2.65 1.86
C -0.23 1.52 1.19
C -0.30 0.37 0.57
C -1.54 -0.04 -0.18
O -1.25 -0.43 -1.52
Si -0.09 -1.55 -1.77
C 1.29 -1.09 -0.56
F 2.11 -0.10 -1.17
N 0.73 -0.62 0.66
H 0.18 3.55 1.40
H -0.54 2.70 2.88
H -2.23 0.79 -0.21
H -2.00 -0.88 0.34
H 0.35 -1.48 -3.16
H -0.56 -2.91 -1.42
H 1.97 -1.91 -0.32
H 1.43 -0.37 1.34

Transition state (Å), 41.4 kcal/mol above it:
C -0.27 2.66 1.85
C -0.31 1.54 1.19
C -0.35 0.41 0.53
C -1.58 -0.09 -0.18
O -1.31 -0.41 -1.54
Si -0.21 -1.59 -1.82
C 1.02 -1.35 -0.40
F 2.93 -0.23 -0.49
N 0.78 -0.44 0.50
H 0.06 3.57 1.37
H -0.56 2.71 2.89
H -2.34 0.69 -0.16
H -1.97 -0.97 0.34
H 0.44 -1.37 -3.11
H -0.79 -2.94 -1.71
H 1.93 -1.90 -0.26
H 1.67 -0.12 0.92

Product (Å), at -0.6 kcal/mol:
C -0.25 2.68 1.61
C -0.28 1.55 0.97
C -0.33 0.41 0.31
C -1.61 -0.12 -0.27
O -1.46 -0.48 -1.65
Si -0.36 -1.66 -1.92
C 0.96 -1.32 -0.62
F 2.99 -0.01 1.75
N 0.86 -0.36 0.23
H 0.02 3.60 1.11
H -0.47 2.72 2.67
H -2.38 0.65 -0.21
H -1.94 -0.99 0.30
H 0.18 -1.51 -3.28
H -0.90 -3.02 -1.74
H 1.89 -1.87 -0.57
H 2.20 -0.08 1.23

Bond lengths, start to saddle to product (Å; atoms in order): C7-F8 1.42, 2.22, 3.39; N9-H17 1.01, 1.03, 1.69; F8-H17 2.61, 1.90, 0.95


CNC(=C=C=O)N(C)PC → C/N=C(\C=C=O)NC.C=P

Reactant (Å):
C 2.03 1.41 -1.02
N 0.77 1.74 -0.37
C 0.10 0.92 0.49
C -0.64 1.39 1.54
C -0.84 2.50 2.16
O -1.13 3.42 2.83
N 0.18 -0.44 0.25
C -0.30 -1.30 1.33
P 0.10 -1.01 -1.39
C -1.61 -1.68 -1.48
H 2.71 2.25 -0.91
H 1.90 1.19 -2.08
H 2.48 0.54 -0.54
H 0.63 2.71 -0.16
H 0.01 -2.32 1.10
H -1.38 -1.26 1.44
H 0.15 -0.98 2.27
H 0.74 -2.25 -1.14
H -2.31 -0.85 -1.48
H -1.71 -2.20 -2.43
H -1.86 -2.37 -0.68

Transition state (Å), 44.8 kcal/mol above it:
C 2.33 1.38 -0.79
N 1.00 1.62 -0.26
C 0.25 0.66 0.30
C -1.10 0.90 0.69
C -1.64 1.88 1.35
O -2.21 2.69 1.98
N 0.68 -0.61 0.21
C 0.18 -1.49 1.28
P -0.12 -1.20 -1.53
C -1.81 -1.04 -1.21
H 2.85 2.33 -0.87
H 2.29 0.90 -1.76
H 2.87 0.72 -0.11
H 0.55 2.50 -0.44
H 0.64 -2.46 1.15
H -0.91 -1.61 1.26
H 0.46 -1.08 2.25
H 0.13 -2.51 -1.08
H -1.72 0.08 -0.01
H -2.35 -0.41 -1.91
H -2.39 -1.84 -0.77

Product (Å), at 18.9 kcal/mol:
C 2.34 1.29 -0.55
N 1.05 1.61 0.04
C 0.34 0.57 0.62
C -0.98 0.97 1.15
C -1.24 2.23 1.45
O -1.46 3.33 1.72
N 0.84 -0.60 0.69
C 0.10 -1.61 1.42
P -0.37 -0.95 -2.29
C -2.01 -1.19 -2.14
H 2.78 2.22 -0.93
H 2.26 0.57 -1.36
H 2.99 0.87 0.21
H 0.49 2.23 -0.51
H 0.72 -2.49 1.54
H -0.80 -1.92 0.88
H -0.21 -1.27 2.41
H 0.06 -2.20 -1.77
H -1.75 0.24 1.34
H -2.69 -0.40 -2.44
H -2.47 -2.08 -1.74

Changing bonds at start, saddle and product (Å; atoms numbered as listed): N7-P9 1.73, 2.00, 3.23; C10-H19 1.09, 1.65, 3.77; C4-H19 4.12, 1.25, 1.08